[1,2] hydrogen shift, calculated (gas phase, no zero-point energy; closed-shell steps only; from a machine-learned potential)

barrier, reaction energy in eV
- [BH3-]N=[N+]=NCC(C)=O → BN/N=N/CC(C)=O: 0.71 ± 0.02, -2.10 ± 0.02
- CC(=O)N1C=C(C)N1 → CC(=O)[N+]1=CC(C)[N-]1: 1.98 ± 0.02, 0.97 ± 0.02
- C=C1CC(C(C)NO)C1 → C=C1CC(C(C)[NH2+][O-])C1: 2.13 ± 0.03, 0.83 ± 0.03
- CC1(C)OC/C1=C/O → CC1(C)OCC1[C]O: 2.73 ± 0.01, 1.76 ± 0.01
- CC1N=C(ON=O)C(=O)O1 → Cc1[nH+]c(ON=O)c([O-])o1: 2.73 ± 0.03, 0.98 ± 0.03
- C=C(O)CC#CNC → C=C(O)/C=C\[C]NC: 2.73 ± 0.03, 0.09 ± 0.02
- CC(=O)C1=NCOC1 → C/C([O-])=C1/COC=[NH+]1: 2.82 ± 0.03, 1.23 ± 0.02
- CC1=CO[C@@H]1[C@](C)(O)P → C[C@@H]1C=[O+][C-]1[C@](C)(O)P: 2.82 ± 0.03, 2.01 ± 0.03
- CC1=CO[C@@H]1[C@](C)(O)P → C[C@@H]1[C]O[C@@H]1[C@](C)(O)P: 2.91 ± 0.03, 1.77 ± 0.03
- CCOC1=CC(S)=NCC1 → CCOC1=CC(S)=[NH+][CH-]C1: 3.12 ± 0.03, 1.28 ± 0.03
- N#CC(Br)=C=C1CC=NN1 → N#CC(Br)=C=C1C[C]NN1: 3.30 ± 0.03, 1.72 ± 0.03
- CCN(O)C=N → CC[NH+](O)[C-]=N: 3.33 ± 0.02, 1.74 ± 0.02